Calculated reactions and barriers (electronic energies, gas phase; reactants and products apart; closed-shell steps only)

reactant: C=C(C)[C@@H:1]1N=C[C@@H:2]1[SiH3]
product: C=C(C)/[CH:1]=N/C=[CH:2]\[SiH3]
bonds: broken C1-C2
barrier: 24 ± 1 kcal/mol
reaction energy: -14 ± 1 kcal/mol

reactant: C=C(C)[C@@H:1]1[N:2]=[CH:3][C@@H:4]1[SiH3]
product: C=C(C)/[CH:1]=[CH:4]\[SiH3].[N:2]#[CH:3]
bonds: broken C1-N2, C3-C4
barrier: 44 ± 2 kcal/mol
reaction energy: -1 ± 1 kcal/mol

reactant: C[C:2]([C@@H]1N=C[C@@H]1[SiH3:3])=[CH2:1]
product: C[C@H:2]1[C@@H]2N=C[C@@H]2[SiH2:3][CH2:1]1
bonds: broken Si3-H4; formed C1-Si3, C2-H4
barrier: 56 ± 1 kcal/mol
reaction energy: -24 ± 1 kcal/mol

reactant: C=C(C)[C@@H]1N=[CH:1][C@@H:2]1[SiH3]
product: C=C(C)C([N+]#[C-:1])[CH2:2][SiH3]
bonds: broken C1-C2, C1-H3; formed C2-H3
barrier: 76 ± 1 kcal/mol
reaction energy: -7 ± 1 kcal/mol

reactant: B[CH2:1]C(CC(C)C)=[O:2]
product: B/[CH:1]=C(/CC(C)C)[OH:2]
bonds: broken C1-H3; formed O2-H3
barrier: 44 ± 1 kcal/mol
reaction energy: -1 ± 1 kcal/mol

reactant: BCC(=[O:1])[CH2:2][CH:3](C)[CH3:4]
product: BCC([OH:1])=[CH2:2].C[CH:3]=[CH2:4]
bonds: broken C2-C3, C4-H5; formed O1-H5
barrier: 63 ± 1 kcal/mol
reaction energy: 37 ± 1 kcal/mol

reactant: BCC(=[O:1])[CH2:2]C(C)C
product: BC/C([OH:1])=[CH:2]/C(C)C
bonds: broken C2-H3; formed O1-H3
barrier: 72 ± 1 kcal/mol
reaction energy: 13 ± 1 kcal/mol

reactant: B[CH2:1][C:2](=O)[CH2:3]C(C)C
product: B[CH:1]=[C:2]=O.CC(C)[CH3:3]
bonds: broken C1-H4, C2-C3; formed C3-H4
barrier: 76 ± 1 kcal/mol
reaction energy: 9 ± 1 kcal/mol

reactant: NC[C:1](=C=[O:2])[C:3](O)(CON)[OH:4]
product: NC[C:1]#C[OH:2].NOC[C:3](O)=[O:4]
bonds: broken C1-C3, O4-H5; formed O2-H5
barrier: 47 ± 1 kcal/mol
reaction energy: 33 ± 1 kcal/mol

reactant: NC[C:1](C(O)(O)CO[NH2:3])=[C:2]=O
product: NC[CH:1]1C(O)(O)CO[NH:3][C:2]1=O
bonds: broken N3-H4; formed C1-H4, C2-N3
barrier: 56 ± 1 kcal/mol
reaction energy: -32 ± 1 kcal/mol

reactant: NC[C:1](=C=O)[C:2](O)(CON)[OH:3]
product: NC[CH:1]=C=O.NOC[C:2](O)=[O:3]
bonds: broken C1-C2, O3-H4; formed C1-H4
barrier: 58 ± 1 kcal/mol
reaction energy: 3 ± 1 kcal/mol

reactant: NOCC(O)(O)[C:3](=C=[O:4])[CH2:2][NH2:1]
product: NOCC(O)(O)[C:3]#C[OH:4].[NH:1]=[CH2:2]
bonds: broken N1-H5, C2-C3; formed O4-H5
barrier: 58 ± 1 kcal/mol
reaction energy: 60 ± 1 kcal/mol

reactant: NCC(=C=O)C(O)(O)[CH2:1][O:2][NH2:3]
product: NCC(=C=O)C(O)(O)[CH:1]=[O:2].[NH3:3]
bonds: broken C1-H4, O2-N3; formed N3-H4
barrier: 71 ± 1 kcal/mol
reaction energy: -30 ± 1 kcal/mol

reactant: NOCC(O)(O)C(C[NH2:1])=[C:2]=[O:3]
product: NOCC(O)(O)C1=[C:2]([OH:3])[NH:1]C1
bonds: broken N1-H4; formed N1-C2, O3-H4
barrier: 71 ± 1 kcal/mol
reaction energy: 16 ± 1 kcal/mol

reactant: C[C@@H:1]1[C@H:2]2[C@@H:3](O[SiH2]S)[N:4]12
product: C/[CH:1]=[CH:2]/[N:4]=[CH:3]/O[SiH2]S
bonds: broken C1-N4, C2-C3
barrier: 30 ± 1 kcal/mol
reaction energy: -36 ± 1 kcal/mol

reactant: C[C@@H]1[C@H]2[C@@H:1]([O:2][SiH2:3]S)[N:4]21
product: C[C@@H]1[C@@H]([CH:1]=[O:2])[N:4]1[SiH2:3]S
bonds: broken C1-N4, O2-Si3; formed Si3-N4
barrier: 32 ± 1 kcal/mol
reaction energy: -11 ± 1 kcal/mol

reactant: C[C@H:1]1N2[C@H](O[SiH2]S)[C@@H:2]21
product: C/[CH:1]=[N+]1/C(O[SiH2]S)[CH-:2]1
bonds: broken C1-C2
barrier: 56 ± 1 kcal/mol
reaction energy: 32 ± 1 kcal/mol

reactant: C[C@@H]1[C@H:1]2[C@@H:2]([O:3][SiH2]S)[N:4]12
product: C[C@@H]1[C@@H:1]([O:3][SiH2]S)[CH:2]=[N:4]1
bonds: broken C1-N4, C2-O3; formed C1-O3
barrier: 60 ± 1 kcal/mol
reaction energy: -16 ± 1 kcal/mol

reactant: S[SiH2]O[C@@H]1[C@@H]2[C@@H:2]([CH3:1])[N:3]12
product: S[SiH2]O[C@@H]1[C@H]([CH:2]=[CH2:1])[NH:3]1
bonds: broken C1-H4, C2-N3; formed N3-H4
barrier: 73 ± 1 kcal/mol
reaction energy: -10 ± 1 kcal/mol

reactant: C1=[CH:1]NCC[CH2:2]1.CN[C:3]1=[C:4](F)C1
product: CN[C@H:3]1C[C@:4]1(F)[C@@H:1]1C=[CH:2]CCN1
bonds: broken C2-H5; formed C1-C4, H5-C3
barrier: 26 ± 1 kcal/mol
reaction energy: -48 ± 1 kcal/mol

reactant: C1=[CH:1]CCC[NH:2]1.CN[C:3]1=[C:4](F)C1
product: CN[C@@:3]1([C@H:1]2C=[N:2]CCC2)C[C@H:4]1F
bonds: broken N2-H5; formed C1-C3, H5-C4
barrier: 27 ± 1 kcal/mol
reaction energy: -51 ± 1 kcal/mol

reactant: C1=[CH:1]CCC[NH:2]1.CN[C:3]1=[C:4](F)C1
product: CN[C@:3]1([C@H:1]2C=[N:2]CCC2)C[C@@H:4]1F
bonds: broken N2-H5; formed C1-C3, H5-C4
barrier: 27 ± 1 kcal/mol
reaction energy: -52 ± 1 kcal/mol

reactant: C1CN[CH:2]=[CH:1]C1.CN[C:3]1=C(F)[CH2:4]1
product: CN[C@@:3]1([C@@H:2]2NCCC[CH2:1]2)C(F)=[CH:4]1
bonds: broken C4-H5; formed C1-H5, C2-C3
barrier: 37 ± 1 kcal/mol
reaction energy: -21 ± 1 kcal/mol

reactant: C/[CH:1]=C(/P)[NH2:2].N1=S2NC12[N:4]=[NH:3]
product: C[CH:1](C(P)=[NH:2])[NH:3][NH:4]C12N=S1N2
bonds: broken N2-H5; formed C1-N3, H5-N4
barrier: 33 ± 1 kcal/mol
reaction energy: -23 ± 1 kcal/mol

reactant: C[C@@:1]1(C=S)[S:2][C@H:3]1[Br:4]
product: C[C:1](C=S)([CH:3]=[S:2])[Br:4]
bonds: broken C1-S2, C3-Br4; formed C1-Br4
barrier: 40 ± 2 kcal/mol
reaction energy: 3 ± 1 kcal/mol

reactant: C[C@@:1]1(C=[S:2])[S:3][C@H:4]1Br
product: C/[C:1](=C/[SH:2])[C:4](Br)=[S:3]
bonds: broken C1-S3, C4-H5; formed S2-H5
barrier: 42 ± 2 kcal/mol
reaction energy: 0 ± 1 kcal/mol

reactant: C[C@@:1]1(C=S)[S:2][C@H:3]1[Br:4]
product: C/[C:1](C=S)=[CH:3]\[S:2][Br:4]
bonds: broken C1-S2, C3-Br4; formed S2-Br4
barrier: 45 ± 2 kcal/mol
reaction energy: -4 ± 1 kcal/mol

reactant: C[C@@:1]1(C=S)[S:2][C@H:3]1Br
product: C/[C:1](C=S)=[C:3](\Br)[SH:2]
bonds: broken C1-S2, C3-H4; formed S2-H4
barrier: 47 ± 2 kcal/mol
reaction energy: -1 ± 1 kcal/mol

reactant: S=C[C@@:2]1([CH3:1])[C@H](Br)[S:3]1
product: S=C[C:2](C(Br)[SH:3])=[CH2:1]
bonds: broken C1-H4, C2-S3; formed S3-H4
barrier: 51 ± 2 kcal/mol
reaction energy: 4 ± 1 kcal/mol

reactant: CC(=O)C[CH:1](C)[O:2][N+:3](=O)[O-:4]
product: CC(=O)C[C:1](C)=[O:2].O=[N:3][OH:4]
bonds: broken C1-H5, O2-N3; formed O4-H5
barrier: 45 ± 1 kcal/mol
reaction energy: -22 ± 1 kcal/mol

reactant: CC(=O)[CH2:4][CH:1](C)[O:2][N+](=O)[O-:3]
product: CC(=O)/[CH:4]=[CH:1]\C.[O-][N+](=[O:2])[OH:3]
bonds: broken C1-O2, C4-H5; formed O3-H5
barrier: 45 ± 1 kcal/mol
reaction energy: 19 ± 1 kcal/mol

reactant: CC(=O)C[CH:2]([CH3:1])[O:3][N+](=O)[O-:4]
product: CC(=O)C[CH:2]=[CH2:1].[O-][N+](=[O:3])[OH:4]
bonds: broken C1-H5, C2-O3; formed O4-H5
barrier: 47 ± 1 kcal/mol
reaction energy: 21 ± 1 kcal/mol

reactant: O=C1CC(O)[N:2]([Cl:3])C1=[C:1]=O
product: O=C1CC(O)[N:2]=C1[C:1](=O)[Cl:3]
bonds: broken N2-Cl3; formed C1-Cl3
barrier: 21 ± 2 kcal/mol
reaction energy: -36 ± 1 kcal/mol

reactant: O=C=C1C(=O)[CH2:1][CH:2]([OH:3])N1Cl
product: O=C=C1C(=O)[CH:1]=[CH:2]N1Cl.[OH2:3]
bonds: broken C1-H4, C2-O3; formed O3-H4
barrier: 61 ± 1 kcal/mol
reaction energy: 10 ± 1 kcal/mol

reactant: O=C=C1C(=[O:1])[CH2:2][CH:3]([OH:4])N1Cl
product: O=C=C(C([OH:1])=[CH2:2])N(Cl)[CH:3]=[O:4]
bonds: broken C2-C3, O4-H5; formed O1-H5
barrier: 62 ± 1 kcal/mol
reaction energy: 10 ± 1 kcal/mol

reactant: O=C1C[CH:2]([OH:3])[N:4](Cl)C1=[C:1]=O
product: O=C(C[CH:2]=[O:3])/C([CH:1]=O)=[N:4]\Cl
bonds: broken C2-N4, O3-H5; formed C1-H5
barrier: 68 ± 1 kcal/mol
reaction energy: 6 ± 1 kcal/mol

reactant: O=C=C1C(=[O:1])[CH2:2]C(O)N1Cl
product: O=C=C1C([OH:1])=[CH:2]C(O)N1Cl
bonds: broken C2-H3; formed O1-H3
barrier: 76 ± 1 kcal/mol
reaction energy: 14 ± 1 kcal/mol

reactant: C1OC[S:3][CH2:4][CH:2]1[Cl:1]
product: C1OC[S:3][CH:2]1[CH2:4][Cl:1]
bonds: broken Cl1-C2, S3-C4; formed Cl1-C4, C2-S3
barrier: 47 ± 1 kcal/mol
reaction energy: 2 ± 1 kcal/mol

reactant: C1OC[CH:2]([Cl:1])[CH2:3]S1
product: C1OC[CH:2]=[CH:3]S1.[ClH:1]
bonds: broken Cl1-C2, C3-H4; formed Cl1-H4
barrier: 63 ± 1 kcal/mol
reaction energy: 19 ± 1 kcal/mol

reactant: C1SC[O:4][CH2:3][CH:2]1[Cl:1]
product: C1SC[O:4][CH:2]1[CH2:3][Cl:1]
bonds: broken Cl1-C2, C3-O4; formed Cl1-C3, C2-O4
barrier: 63 ± 1 kcal/mol
reaction energy: 2 ± 1 kcal/mol

reactant: ClC1CO[CH2:1][S:2][CH2:3]1
product: ClC(CO[CH3:1])[CH:3]=[S:2]
bonds: broken C1-S2, C3-H4; formed C1-H4
barrier: 74 ± 2 kcal/mol
reaction energy: 23 ± 1 kcal/mol

reactant: ClC1CS[CH2:3][O:2][CH2:1]1
product: ClC(CS[CH3:3])[CH:1]=[O:2]
bonds: broken C1-H4, O2-C3; formed C3-H4
barrier: 82 ± 2 kcal/mol
reaction energy: 4 ± 1 kcal/mol

reactant: Cl[CH:1]1CSC[O:3][CH2:2]1
product: Cl[C:1](CSC[OH:3])=[CH2:2]
bonds: broken C1-H4, C2-O3; formed O3-H4
barrier: 84 ± 1 kcal/mol
reaction energy: 14 ± 1 kcal/mol

reactant: O=[C:1]1[CH2:2][PH:3][CH2:4]1
product: O=[C:1]=[CH2:4].[CH2:2]=[PH:3]
bonds: broken C1-C2, P3-C4
barrier: 53 ± 1 kcal/mol
reaction energy: 36 ± 1 kcal/mol

reactant: C1[C:2](=[O:1])C[PH:3]1
product: C1[C:2]2([OH:1])C[P:3]12
bonds: broken P3-H4; formed O1-H4, C2-P3
barrier: 60 ± 1 kcal/mol
reaction energy: 21 ± 1 kcal/mol

reactant: C1P[CH2:2]C1=[O:1]
product: C1P[CH:2]=C1[OH:1]
bonds: broken C2-H3; formed O1-H3
barrier: 73 ± 1 kcal/mol
reaction energy: 12 ± 1 kcal/mol

reactant: O=[C:1]1C[PH:3][CH2:2]1
product: O=[CH:1]C[P:3]=[CH2:2]
bonds: broken C1-C2, P3-H4; formed C1-H4
barrier: 77 ± 1 kcal/mol
reaction energy: 10 ± 1 kcal/mol

reactant: O=C1[CH2:1][PH:2][CH2:3]1
product: O=C([CH:1]=[PH:2])[CH3:3]
bonds: broken C1-H4, P2-C3; formed C3-H4
barrier: 78 ± 1 kcal/mol
reaction energy: 6 ± 1 kcal/mol

reactant: C1[C:2](=[O:1])[CH2:4][PH:3]1
product: C1[C:2]2([O:1][CH2:4]2)[PH:3]1
bonds: broken P3-C4; formed O1-C4, C2-P3
barrier: 78 ± 2 kcal/mol
reaction energy: 41 ± 1 kcal/mol

reactant: NC1=C(S)O[O:1][O:2][NH:3][O:4]1
product: NC(C(=[SH+])O[O-:1])=[O:4].[O:2]=[NH:3]
bonds: broken O1-O2, N3-O4
barrier: 3 ± 2 kcal/mol
reaction energy: -45 ± 1 kcal/mol